Computed reactions, easiest found (electronic energies, gas phase; reactants and products apart)

**O=C(CO)[C@H]1C[Si@H]1Br**
  OCC1=CC[SiH](Br)O1   barrier 16 ± 1 kcal/mol, energy change -43 ± 1 kcal/mol
  O/C=C(/O)[C@H]1C[Si@H]1Br   barrier 70 ± 1 kcal/mol, energy change +19 ± 1 kcal/mol

* * *

**CC(=C=S)CF.NCC=O**
  C[C@H](CF)[C@@]1([S-])[NH2+]C=CO1   barrier 35 ± 1 kcal/mol, energy change -9 ± 1 kcal/mol
  C/C(=C/F)C(=S)OCCN   barrier 49 ± 1 kcal/mol, energy change -23 ± 1 kcal/mol

* * *

**CCO/N=C(/CC)PCC**
  CCC#N.CCOPCC   barrier 52 ± 1 kcal/mol, energy change -32 ± 1 kcal/mol

* * *

**CCNOC(=O)COC#N**
  CC=N.N#COCC(=O)O   barrier 40 ± 1 kcal/mol, energy change -24 ± 1 kcal/mol
  C/C=[NH+]/[O-].N#COCC=O   barrier 64 ± 1 kcal/mol, energy change +37 ± 1 kcal/mol
  CCNO/C(O)=C\OC#N   barrier 73 ± 1 kcal/mol, energy change +22 ± 1 kcal/mol
  N#COCC1(O)CCNO1   barrier 85 ± 1 kcal/mol, energy change +1 ± 1 kcal/mol

* * *

**CBC=C(O)O.CC(C=O)N=O**
  C/C(=C/O)N=O.CBCC(=O)O   barrier 18 ± 1 kcal/mol, energy change -16 ± 1 kcal/mol
  CB/C=C(/O)O[C@H](O)[C@H](C)N=O   barrier 41 ± 1 kcal/mol, energy change -7 ± 1 kcal/mol

* * *

**CC(CO)CC#CN**
  CC1CO/C(=C/N)C1   barrier 55 ± 1 kcal/mol, energy change -25 ± 1 kcal/mol
  NC1=CCC(CO)C1   barrier 74 ± 2 kcal/mol, energy change -33 ± 1 kcal/mol
  CC(CO)CC=C=N   barrier 75 ± 1 kcal/mol, energy change -10 ± 1 kcal/mol
  CC1CC=C(N)OC1   barrier 77 ± 1 kcal/mol, energy change -35 ± 1 kcal/mol
  C=O.CCCC#CN   barrier 94 ± 1 kcal/mol, energy change +21 ± 1 kcal/mol

* * *

**C=CNC#CC(C)=S**
  C=CN=C=C=C(C)S   barrier 38 ± 1 kcal/mol, energy change +4 ± 1 kcal/mol
  CC(=S)C1=[C-][NH+]=CC1   barrier 42 ± 1 kcal/mol, energy change +8 ± 1 kcal/mol
  C=CNC#CC(=C)S   barrier 59 ± 1 kcal/mol, energy change +8 ± 1 kcal/mol
  C#C.CC(=S)C=C=N   barrier 65 ± 1 kcal/mol, energy change +23 ± 1 kcal/mol
  C/C=N/C#CC(C)=S   barrier 67 ± 1 kcal/mol, energy change -3 ± 1 kcal/mol
  CC1=C([C@]23C[C@H]2N3)S1   barrier 68 ± 1 kcal/mol, energy change +48 ± 1 kcal/mol
  C=C/N=C\C1=C(C)S1   barrier 70 ± 1 kcal/mol, energy change +13 ± 1 kcal/mol

* * *

**C/C=C(/NCCl)SCCC**
  C=CC.CCC(=S)NCCl   barrier 41 ± 1 kcal/mol, energy change +10 ± 1 kcal/mol
  CCCS/C(CC)=N\CCl   barrier 60 ± 1 kcal/mol, energy change -2 ± 1 kcal/mol
  CC=C=NCCl.CCCS   barrier 62 ± 1 kcal/mol, energy change +31 ± 1 kcal/mol
  C/C=C(\[S-])[NH+](CCl)CCC   barrier 68 ± 1 kcal/mol, energy change +21 ± 1 kcal/mol
  CCCC(C)C(=S)NCCl   barrier 73 ± 2 kcal/mol, energy change -16 ± 1 kcal/mol